Lowest calculated barriers found (gas phase, no zero-point energy; products apart; closed-shell steps only)

{"reactant": "ClCC1CCOCO1", "reactions_kcal_mol": [{"product": "C=C1CCOCO1.Cl", "barrier": 67.2, "reaction_energy": 15.8, "error": 0.6, "type": "loss of hydrogen chloride"}, {"product": "[CH]OCCC(O)CCl", "barrier": 75.1, "reaction_energy": 58.6, "error": 0.6}, {"product": "C=CC(CCl)OCO", "barrier": 83.0, "reaction_energy": 11.2, "error": 0.6}, {"product": "OCOC/C=C/CCl", "barrier": 83.5, "reaction_energy": 12.8, "error": 0.6}, {"product": "O=COCCCCCl", "barrier": 87.2, "reaction_energy": -14.4, "error": 2.1}]}

* * *

{"reactant": "C=C(CC)C(=O)/C(O)=N/C", "reactions_kcal_mol": [{"product": "CCC1=C(O)C(=O)N(C)C1", "barrier": 36.2, "reaction_energy": -23.6, "error": 0.7}, {"product": "C=N/C(O)=C(/O)C(=C)CC", "barrier": 86.8, "reaction_energy": 17.5, "error": 0.7, "type": "[1,5] hydrogen shift"}, {"product": "C=C1CCO/C1=C(/O)NC", "barrier": 90.8, "reaction_energy": 17.0, "error": 0.7}]}

* * *

{"reactant": "CC(Cl)ON1CCCPC1", "reactions_kcal_mol": [{"product": "CC(Cl)OCN1CCCP1", "barrier": 54.6, "reaction_energy": -36.7, "error": 0.7}]}

* * *

{"reactant": "C[C@H]1C[C@@H](O)N=C1C[SiH3]", "reactions_kcal_mol": [{"product": "CC(CC=O)C(=N)C[SiH3]", "barrier": 49.1, "reaction_energy": 9.8, "error": 0.6}, {"product": "C[C@H]1C[C@@H](O)N/C1=C\\[SiH3]", "barrier": 63.3, "reaction_energy": 2.8, "error": 0.6, "type": "[1,3] hydrogen shift"}, {"product": "CC1C=CN=C1C[SiH3].O", "barrier": 69.7, "reaction_energy": 15.2, "error": 0.6, "type": "loss of water"}, {"product": "CC1CC=N/C1=C\\[SiH3].O", "barrier": 74.0, "reaction_energy": 15.5, "error": 0.6, "type": "loss of water"}, {"product": "CC1CC=N/C1=C/[SiH3].O", "barrier": 79.3, "reaction_energy": 16.0, "error": 0.6, "type": "loss of water"}, {"product": "CC(C)/C(C[SiH3])=N\\C=O", "barrier": 82.7, "reaction_energy": 7.5, "error": 0.7}]}

* * *

{"reactant": "O=C1C=NC2=C1SOCS2", "reactions_kcal_mol": [{"product": "C=O.O=c1cnc(=S)c1=S", "barrier": 23.2, "reaction_energy": 19.1, "error": 0.7, "type": "retro-[4+2] cycloaddition"}, {"product": "[C-]#[N+]C1=C(C=O)SOCS1", "barrier": 70.5, "reaction_energy": 18.6, "error": 0.8}, {"product": "OC1=C=NC2=C1SOCS2", "barrier": 81.3, "reaction_energy": 64.9, "error": 2.1, "type": "[1,3] hydrogen shift"}]}

* * *

{"reactant": "CCC(C)/C=C(\\Br)CF", "reactions_kcal_mol": [{"product": "C/C=C/C(Br)CF.C=C", "barrier": 60.1, "reaction_energy": 26.4, "error": 0.6, "type": "loss of ethylene"}, {"product": "C/C=C\\C(Br)CF.C=C", "barrier": 65.1, "reaction_energy": 27.6, "error": 0.6, "type": "loss of ethylene"}, {"product": "Br.CCC(C)C=C=CF", "barrier": 70.5, "reaction_energy": 35.5, "error": 0.7, "type": "loss of hydrogen bromide"}]}